Computed reactions, easiest found (gas phase, no zero-point energy; products apart; ±0.7 kcal/mol)

Start: CN(N)C(S)(CF)C1CC1
→ CNN.FCC(=S)C1CC1: activation energy 39.7 kcal/mol, reaction energy 16.6 kcal/mol
→ CN(N)C(CF)=C1CC1.S: activation energy 44.0 kcal/mol, reaction energy 29.6 kcal/mol  (loss of hydrogen sulfide)
→ CN(N)/C(=C\F)C1CC1.S: activation energy 47.4 kcal/mol, reaction energy 22.4 kcal/mol  (loss of hydrogen sulfide)